[1,5] hydrogen shift: 6 computed examples (gas phase, electronic energies; closed-shell steps only; machine-learned potential, ±0.6 kcal/mol)

barrier, reaction energy in kcal/mol
- C/N=C\C#COC → C=NC=C=COC: 40, -5
- C/N=C(C)\C(=N/C)C(C)O → C=N/C(=C(/C)NC)C(C)O: 48, 9
- CC1NC(=C=C=CO)O1 → C[C@@H]1N[C@H](C#CC=O)O1: 54, -8
- CC1=NCNC=C1 → CC1=CCNC=N1: 54, -2
- C=C=C=C(C)CCBr → CC#C/C(C)=C/CBr: 62, -11
- CC/C=C(C)/C(C)=N/PS → C/C=C/C(C)=C(\C)NPS: 80, 0